Easiest reactions found, calculated (gas phase, electronic energies; ±0.016 eV)

C=CCC1C[O+]1C(C)=O

| product | barrier (eV) | reaction energy (eV) | kind |
|---|---|---|---|
| [CH2+][C@H]1C[C@@H]1COC(C)=O | 0.13 | -0.37 |  |